Ring opening: 6 computed examples (gas phase, electronic energies; closed-shell steps only)

barrier, reaction energy in kcal/mol
C1=C(C2CO2)CCC1 → C=[O+][CH-]C1=CCCC1: 55.4 ± 0.4, 36.5 ± 0.3
C=C1C(C)=C2NCCC12 → C=C=C(C)C1=CCCN1: 31.8 ± 0.6, -6.5 ± 0.6
OC1NC(Cl)=C1S → N=C(Cl)/C(S)=C\O: 29.5 ± 0.5, -20.1 ± 0.5
CCC1C=C(NC)C(Cl)=C=N1 → CC/C=C/C(NC)=C(/Cl)C#N: 13.7 ± 0.8, -46.5 ± 0.8
ClCC1=NCC1 → C=NC(=C)CCl: 36.3 ± 0.4, -2.3 ± 0.4
F/C=N\C1=CCS1 → FC=[N+]=C=CC[S-]: 63.1 ± 2.1, 62.3 ± 2.1